Calculated reactions, lowest barriers found (gas phase, electronic energies; relative to separate molecules; products apart, ions in contact; closed-shell steps only; from a machine-learned potential)

reactant: OC[OH+]CCF
product: C=O.[OH2+]CCF
barrier: 18.0 ± 0.4 kcal/mol
reaction energy: -0.7 ± 0.4 kcal/mol

reactant: OC[OH+]CCF
product: [OH2+]COCCF
barrier: 27.1 ± 0.4 kcal/mol
reaction energy: -3.6 ± 0.4 kcal/mol

reactant: OC[OH+]CCF
product: CC(F)[OH+]CO
barrier: 38.4 ± 0.4 kcal/mol
reaction energy: -5.9 ± 0.4 kcal/mol

reactant: OC[OH+]CCF
product: C=CF.OC[OH2+]
barrier: 43.8 ± 0.4 kcal/mol
reaction energy: 12.3 ± 0.4 kcal/mol

reactant: OC[OH+]CCF
product: C=C[OH+]CO.F
barrier: 73.4 ± 0.4 kcal/mol
reaction energy: 6.1 ± 0.4 kcal/mol

reactant: C=C(CO)OC1(C)N=C1Cl
product: CC1=NC1(Cl)CC(=O)CO
barrier: 29.8 ± 0.7 kcal/mol
reaction energy: -25.7 ± 0.7 kcal/mol

reactant: C=C(CO)OC1(C)N=C1Cl
product: C[C@@]12O/C(=C\O)CN1[C@H]2Cl
barrier: 43.5 ± 0.7 kcal/mol
reaction energy: -22.1 ± 0.7 kcal/mol

reactant: C=C(CO)OC1(C)N=C1Cl
product: CC1=C(Cl)N1CC(=O)CO
barrier: 45.7 ± 0.7 kcal/mol
reaction energy: 20.1 ± 0.7 kcal/mol

reactant: C=C(CO)OC1(C)N=C1Cl
product: C=C1N=C1Cl.CC(=O)CO
barrier: 56.8 ± 0.8 kcal/mol
reaction energy: 15.8 ± 0.7 kcal/mol

reactant: C=CCOC(C)NS
product: C=CC.CC(=O)NS
barrier: 46.6 ± 0.6 kcal/mol
reaction energy: -11.7 ± 0.6 kcal/mol

reactant: C=CCOC(C)NS
product: C/C=N\S.C=CCO
barrier: 57.6 ± 0.6 kcal/mol
reaction energy: 14.2 ± 0.6 kcal/mol

reactant: C=CCOC(C)NS
product: C[C@@H]1CO[C@@H](C)N1S
barrier: 57.8 ± 0.6 kcal/mol
reaction energy: -14.4 ± 0.6 kcal/mol

reactant: C=CCOC(C)NS
product: CC1NSCCCO1
barrier: 58.0 ± 0.6 kcal/mol
reaction energy: -19.9 ± 0.6 kcal/mol

reactant: C=CCOC(C)NS
product: C[C@@H]1CO[C@H](C)N1S
barrier: 60.0 ± 0.6 kcal/mol
reaction energy: -16.3 ± 0.6 kcal/mol

reactant: CCB1CCN/C1=C\O
product: CC[B-]1=CC[NH2+]/C1=C\O
barrier: 59.5 ± 0.6 kcal/mol
reaction energy: 34.1 ± 0.6 kcal/mol

reactant: CCB1CCN/C1=C\O
product: C/C=[B-]1\CC[NH+]=C1CO
barrier: 66.3 ± 0.6 kcal/mol
reaction energy: 17.4 ± 0.6 kcal/mol

reactant: CCB1CCN/C1=C\O
product: C=CB(CC)C(=N)CO
barrier: 81.1 ± 2.1 kcal/mol
reaction energy: 15.4 ± 0.6 kcal/mol

reactant: C=NC[C@@H]1CC[C@@H](C)O1
product: C=NC.CC1CC=CO1
barrier: 59.9 ± 0.6 kcal/mol
reaction energy: 24.2 ± 0.6 kcal/mol

reactant: C=C1C(=C)C1N.O/C=C\CCO
product: C=C1[C@@H](N)[C@]1(C)[C@H](C=O)CCO
barrier: 26.9 ± 0.8 kcal/mol
reaction energy: -40.2 ± 0.8 kcal/mol

reactant: C=NCOCO
product: C=NC.O=CO
barrier: 42.5 ± 0.4 kcal/mol
reaction energy: -8.4 ± 0.4 kcal/mol

reactant: C=NCOCO
product: C=NCO.C=O
barrier: 48.8 ± 0.4 kcal/mol
reaction energy: 17.6 ± 0.4 kcal/mol

reactant: C=NCOCO
product: C1NCOCO1
barrier: 56.9 ± 0.5 kcal/mol
reaction energy: -12.2 ± 0.4 kcal/mol

reactant: C=NCOCO
product: C#[N+][CH2-].OCO
barrier: 69.6 ± 0.4 kcal/mol
reaction energy: 56.1 ± 0.5 kcal/mol

reactant: C=NCOCO
product: C=NC=O.CO
barrier: 77.3 ± 0.5 kcal/mol
reaction energy: 8.9 ± 0.4 kcal/mol

reactant: C=C1B2N[C@@H]2C(=O)[C@@H]1C#N
product: C=C1B=NCC(=O)C1C#N
barrier: 44.6 ± 0.7 kcal/mol
reaction energy: -8.3 ± 0.7 kcal/mol

reactant: C=C1B2N[C@@H]2C(=O)[C@@H]1C#N
product: C=C1B=CNC(=O)C1C#N
barrier: 60.5 ± 0.7 kcal/mol
reaction energy: 13.7 ± 0.7 kcal/mol

reactant: C=C1B2N[C@@H]2C(=O)[C@@H]1C#N
product: C=C1B2N[C@@H]2C(=O)[C@@]12C=N2
barrier: 73.3 ± 2.1 kcal/mol
reaction energy: 36.9 ± 0.7 kcal/mol

reactant: C=C1B2N[C@@H]2C(=O)[C@@H]1C#N
product: C=C1B=[NH+][C-]=C(O)C1C#N
barrier: 75.1 ± 0.7 kcal/mol
reaction energy: 45.1 ± 0.7 kcal/mol

reactant: C=C1B2N[C@@H]2C(=O)[C@@H]1C#N
product: C=C(B=NC=C=O)CC#N
barrier: 79.3 ± 0.7 kcal/mol
reaction energy: -16.3 ± 0.7 kcal/mol

reactant: C=C(CO)N=N
product: OCC1=NNC1
barrier: 40.4 ± 0.4 kcal/mol
reaction energy: 8.3 ± 0.4 kcal/mol

reactant: C=C(CO)N=N
product: C=C=NN.C=O
barrier: 43.9 ± 0.4 kcal/mol
reaction energy: 29.7 ± 0.4 kcal/mol

reactant: C=C(CO)N=N
product: N/N=C1/CC1O
barrier: 74.3 ± 2.1 kcal/mol
reaction energy: 19.8 ± 0.4 kcal/mol

reactant: C=C(CO)N=N
product: CC1(N=N)CO1
barrier: 75.3 ± 0.5 kcal/mol
reaction energy: 10.7 ± 0.4 kcal/mol

reactant: C=C1OC(=O)C1C
product: C=C=O.CC=C=O
barrier: 47.6 ± 0.3 kcal/mol
reaction energy: 29.4 ± 0.3 kcal/mol

reactant: C=C1OC(=O)C1C
product: C=C=CC.O=C=O
barrier: 50.8 ± 0.4 kcal/mol
reaction energy: -0.7 ± 0.3 kcal/mol

reactant: C=C1OC(=O)C1C
product: CC1CC1=O.[C-]#[O+]
barrier: 63.2 ± 0.3 kcal/mol
reaction energy: 26.9 ± 0.3 kcal/mol

reactant: C=CCP.CB1CC=CC1
product: CB1C=C[C@@H]([C@H](C)CP)C1
barrier: 27.9 ± 0.7 kcal/mol
reaction energy: -28.7 ± 0.7 kcal/mol

reactant: C=CCP.CB1CC=CC1
product: CB1C=CC(CCCP)C1
barrier: 29.8 ± 0.7 kcal/mol
reaction energy: -29.1 ± 0.7 kcal/mol

reactant: C=CCP.CB1CC=CC1
product: CB1CCC(C/C=C/P)C1
barrier: 36.5 ± 0.7 kcal/mol
reaction energy: -23.7 ± 0.7 kcal/mol

reactant: C=CCP.CB1CC=CC1
product: C=CCPC1CCB(C)C1
barrier: 44.7 ± 0.7 kcal/mol
reaction energy: -24.6 ± 0.7 kcal/mol

reactant: C=CCP.CB1CC=CC1
product: PCCCCB1CC=CC1
barrier: 81.9 ± 0.7 kcal/mol
reaction energy: -20.4 ± 0.7 kcal/mol

reactant: C=C(C)OC1(OC)CCC1
product: CC(C)=O.COC1=CCC1
barrier: 43.2 ± 0.5 kcal/mol
reaction energy: 5.9 ± 0.4 kcal/mol

reactant: C=C(C)OC1(OC)CCC1
product: C=C.C=C(C)OC(=C)OC
barrier: 72.6 ± 2.0 kcal/mol
reaction energy: 22.0 ± 0.4 kcal/mol

reactant: C=C(C)OC1(OC)CCC1
product: C#CC.COC1(O)CCC1
barrier: 77.7 ± 0.4 kcal/mol
reaction energy: 26.7 ± 0.4 kcal/mol

reactant: C=C(C)OC1(OC)CCC1
product: C=C=C.COC1(O)CCC1
barrier: 80.2 ± 0.4 kcal/mol
reaction energy: 28.1 ± 0.4 kcal/mol